[3+2] cycloaddition: 5 computed examples (gas phase, no zero-point energy; relative to the pair in contact; ±0.8 kcal/mol)

barrier in kcal/mol
[N-]=[N+]=[N-].c1coc(C2CO2)c1 → C1=C[C@H]2[N-]N=N[C@@]2([C@H]2CO2)O1: 35.6
CC(=O)C1CO1.[CH2-]C#N → C[C@]1([C@H]2CO2)N=[C-]CO1: 39.2
[N-]=[N+]=[N-].c1coc(C2CO2)c1 → C1=C[C@H]2N=N[N-][C@@]2([C@H]2CO2)O1: 35.6
[N-]=[N+]=[N-].c1coc(C2CO2)c1 → C1=C([C@H]2CO2)O[C@H]2[N-]N=N[C@@H]12: 38.7
N#CCC1CO1.O=[N+]=O → C1OC1Cc1n[o+]no1: 35.6